Calculated reaction energies (gas phase, no zero-point energy; products apart; ±2 kJ/mol)

CS/C(=C(\N)[CH2:2][NH2:3])[OH:1]>>CSC(C(N)=[CH2:2])=[O:1].[NH3:3]
broken O1–H4, C2–N3; formed N3–H4
energy change -25 kJ/mol

C[S:1]/[C:2](=C(\N)CN)[OH:3]>>C[SH:1].NCC(N)=[C:2]=[O:3]
broken S1–C2, O3–H4; formed S1–H4
energy change 111 kJ/mol

CS/C([OH:1])=[C:2](\N)CN>>CSC(=[O:1])[CH:2](N)CN
broken O1–H3; formed C2–H3
energy change -62 kJ/mol

CS/[C:1]([OH:2])=[C:3](\N)CN>>CS[C@@H:1]1[O:2][C@@:3]1(N)CN
broken O2–H4; formed C1–H4, O2–C3
energy change 46 kJ/mol

CS/[C:1](O)=C(/CN)[NH2:2]>>CS[CH:1](O)C(CN)=[NH:2]
broken N2–H3; formed C1–H3
energy change -11 kJ/mol